Easiest reactions found, calculated (gas phase, electronic energies; reactants and products apart; ±0.6 kcal/mol)

reaction, barrier, reaction energy (kcal/mol)
N=CPN.OC/C=C/Br>>N=CP(N)C(Br)CCO  35.4  -32.9
N=CPN.OC/C=C/Br>>C=N.NPOC/C=C/Br  67.5  -9.9
N=CPN.OC/C=C/Br>>N=CPNC(Br)CCO  69.2  -22.3
C=C/N=C(/C)N>>C/C=N\C(C)=N  31.8  +1.4
C=C/N=C(/C)N>>C=CNC(=C)N  62.7  +8.9
C/C(=C/N)C(N)(F)CF>>C/C(C=N)=C(\N)CF.F  21.8  +13.7
C/C(=C/N)C(N)(F)CF>>C/C(=C/N)C(=N)CF.F  38.5  +9.3
C/C(=C/N)C(N)(F)CF>>CC(=C/N)/C(N)=C/F.F  42.4  +17.3
C/C(=C/N)C(N)(F)CF>>C[C@]1(C=N)C[C@]1(N)F.F  58.4  +23.8
C[B-]12CC3(Cl)C(=O)C1[O+]23>>CB1O[C@]2(Cl)C[C@H]1C2=O  29.6  -40.9
C[B-]12CC3(Cl)C(=O)C1[O+]23>>CB(C=C=O)CC(=O)Cl  45.2  -45.1